Isomers by computed energy, kcal/mol (gas phase, electronic energies; best shapes found)

isomer,energy
C=CC/C(C)=C\C(=O)C=S,0
CC(=O)CC(C)C#CC=S,7 ± 1
C/C(C#CC=S)=C/C(C)O,19 ± 1
CC1=C=C(C=S)OC(C)C1,28 ± 1

isomer,energy
CCC(CSC)(N=O)NC,0
CC[C@@]1(NC)[C@@H](SC)N1O,7 ± 1
CCC(/C=[S+]\C)(NC)N[O-],25 ± 1
C=[NH+]C(CC)(CSC)N[O-],32 ± 2
C[NH2+]C1(CSC)CCN1[O-],45 ± 1

isomer,energy
NBSSC(CS)CCl,0
CC(CS)SSNBCl,1 ± 1
BNSSC(CS)CCl,36 ± 1
BNSSCC(S)CCl,37 ± 1

isomer,energy
N#Cc1n[nH]c(=N)nc1Cl,0
N#C[c-]1[nH+]nc(=N)nc1Cl,19 ± 1
N#CC1N=NC(=N)N=C1Cl,27 ± 1
N#C/N=C(/Cl)[C-](C#N)[NH+]=N,33 ± 1
N#CC(=N)/C(Cl)=N\C1=NN1,67 ± 1

isomer,energy
N/C=C1/OC(CO)CC1=O,0
N=CC1=C(O)CC(CO)O1,16 ± 1
N=CC(=O)/C(O)=C\CCO,17 ± 1
N=CC(=O)[C@@]1(O)C[C@H]1CO,24 ± 1
CC(CO)OC(=C=O)C=N,30 ± 1

isomer,energy
CC1(C)CS/C1=N/O,0
CC1(C)C=[N+]([O-])SC1,9 ± 1
CC1(C)CSC1N=O,19 ± 1
CC(C)(C=[N+]=O)C[S-],45 ± 2
CC1(C)C=[S+]C1[N-]O,63 ± 2

isomer,energy
C[C@@H]1OCCS[C@H]1O,0
CCOCCSC=O,5 ± 1
CC(C=O)OCCS,11 ± 1
C=CC(O)SCCO,14 ± 1
C=CO[C@@H](C)[C@H](O)S,17 ± 1
C/C(=C\O)OCCS,18 ± 1
CC(C=S)OCCO,21 ± 1

isomer,energy
CC1=C(Cl)C(=O)CCC1,0
CC1=C(Cl)C(C=O)CC1,10 ± 1
CC1=CCC(CO)=C1Cl,16 ± 1
CC1=C(Cl)C(CO)=CC1,17 ± 1
C=C1CCC(CO)=C1Cl,19 ± 1
COC1=C(Cl)C(C)=CC1,27 ± 1
C=C1CCC(OC)=C1Cl,27 ± 1
CC1=C(Cl)C2(CC1)CO2,29 ± 1

isomer,energy
CC(=S)N(C)CCCCl,0
CN1CC[C@@H](Cl)[C@@]1(C)S,1 ± 1
C[C@H]1N(C)CC[C@]1(S)Cl,7 ± 1
C[NH+]1CCC(Cl)C1(C)[S-],15 ± 1

isomer,energy
C=C(P)NC(C)=O,0
CC1N=C(P)CO1,10 ± 1
C=C(P)N1OC1C,64 ± 1